Calculated reactions, lowest barriers found (electronic energies, gas phase; relative to separate molecules; ±0.8 kcal/mol)

From C#CCC#N.C=C/C=C\OC

| product | barrier (kcal/mol) | reaction energy (kcal/mol) |
|---|---|---|
| C#CC=C=NC(C)/C=C\OC | 35.0 | 2.7 |
| C#CC=C=NCC/C=C\OC | 43.8 | 2.4 |